Isomers by computed energy, kJ/mol (electronic energies, gas phase; best shapes found; machine-learned potential, ±3 kJ/mol)

CC(CCC(=O)F)C(=O)Cl  0
C[C@H]1CC[C@@](F)(Cl)OC1=O  22
CC(C/C=C(\F)Cl)C(=O)O  78
CC(C/C=C(/F)Cl)C(=O)O  79
CC1=C(O)OC(F)(Cl)CC1  87
C=CC(F)(Cl)O/C(O)=C\C  207

C=C1[C@H](C(C)=N)[C@]1(N)Cl  0
C#CC(N)(Cl)/C=C(\C)N  6
C=C(N)[C@H]1C(=C)[C@@]1(N)Cl  16

C1=NCON=C1  0
C1=CNOC=N1  23
C1=NC2CN2O1  39
C1=C[NH+]=CO[N-]1  98
C=N/C=C\N=O  105
[C]1C=NCON1  149

F[C@]1(S)N[C@@H]2CN2S1  0
FC(=S)NC1CN1S  2
F/C(S)=N\C1CN1S  43
F[C@]1([S-])[NH2+][C@@H]2CN2S1  91
[CH2-][N+]1=CNC(F)(S)S1  127

C=C1C=N[C@@](C)(N)[C@H]1C  0
C=C1CNCC(=N)C1C  38
C=C1CN2C[C@]2(N)[C@H]1C  94
C=C(C)[C@H](C)[C@@]1(N)C=N1  169

CCOc1[nH]ccc1C  0
CCOC1=NC=CC1C  14
CCOC1N=CC=C1C  51
CCOC1(C)C=CN=C1  87